Calculated reactions, lowest barriers found (electronic energies, gas phase; relative to the pair in contact; products in contact; closed-shell steps only; machine-learned potential, ±4 kJ/mol)

{
 "reactant": "C=[O+]C.COC(=O)OC[Si](C)(C)C",
 "reactions_kj_mol": [
  {
   "product": "C=O.COC(=O)[O+](C)C[Si](C)(C)C",
   "barrier": 218,
   "reaction_energy": 16,
   "type": "substitution at carbon"
  }
 ]
}


{
 "reactant": "CC(N)=C1C=CC(=[NH2+])C=C1.N",
 "reactions_kj_mol": [
  {
   "product": "CC(=[NH2+])[C@@H]1C=CC(N)=C[C@H]1N",
   "barrier": 298,
   "reaction_energy": 162,
   "type": "addition"
  }
 ]
}